Calculated start, saddle point and product (gas phase, electronic energies; machine-learned potential, ±0.7 kcal/mol)

C=C/C(CC)=N/NC[SiH3] → C=CC(=N)CC.N=C[SiH3]

Start (Å)
C -3.02 -0.95 -1.20
C -2.25 -0.18 -0.42
C -0.82 -0.34 -0.21
C -0.05 -1.43 -0.90
C 0.14 -2.65 0.00
N -0.30 0.49 0.64
N 1.02 0.36 0.98
C 1.59 1.60 1.48
Si 1.70 2.98 0.20
H -4.08 -0.75 -1.28
H -2.63 -1.78 -1.77
H -2.69 0.64 0.14
H -0.57 -1.71 -1.81
H 0.92 -1.05 -1.22
H 0.66 -2.37 0.92
H 0.71 -3.42 -0.50
H -0.83 -3.06 0.28
H 1.59 -0.07 0.25
H 0.99 1.92 2.34
H 2.59 1.37 1.87
H 2.45 2.46 -0.97
H 2.43 4.14 0.76
H 0.37 3.41 -0.25

Saddle point (Å), 61 kcal/mol above the start
C -3.08 -0.38 -0.82
C -2.15 0.11 0.01
C -0.76 -0.27 0.02
C -0.16 -1.24 -0.95
C -0.03 -2.65 -0.36
N -0.03 0.25 0.97
N 1.32 0.09 1.19
C 1.71 1.47 1.47
Si 2.02 2.57 0.04
H -4.10 -0.04 -0.76
H -2.85 -1.14 -1.56
H -2.44 0.85 0.75
H -0.78 -1.27 -1.85
H 0.82 -0.87 -1.26
H 0.60 -2.64 0.54
H 0.42 -3.33 -1.08
H -1.00 -3.04 -0.07
H 1.78 -0.45 0.46
H 0.04 1.31 1.47
H 2.35 1.55 2.34
H 3.26 2.34 -0.75
H 2.06 3.99 0.48
H 0.91 2.39 -0.94

Product (Å), +1 kcal/mol from the start
C -2.46 0.47 -1.46
C -2.03 0.43 -0.19
C -0.96 -0.43 0.35
C -0.26 -1.44 -0.53
C -0.38 -2.85 0.04
N -0.59 -0.35 1.58
N 2.82 0.16 0.41
C 2.18 1.16 0.88
Si 1.79 2.61 -0.25
H -3.24 1.15 -1.75
H -2.04 -0.16 -2.23
H -2.48 1.10 0.54
H -0.64 -1.41 -1.54
H 0.79 -1.15 -0.57
H 0.00 -2.88 1.05
H 0.18 -3.56 -0.57
H -1.42 -3.17 0.06
H 2.93 -0.56 1.12
H -1.15 0.36 2.06
H 1.82 1.17 1.92
H 2.48 2.43 -1.53
H 2.23 3.87 0.40
H 0.33 2.69 -0.45

Changing bonds at start, saddle and product (Å; atoms numbered as listed): N6–N7 1.37, 1.37, 3.64; C8–H19 1.09, 1.68, 3.62; N6–H19 2.56, 1.17, 1.02


C=[N+]([O-])[O-].CC1C=CCC1 → CC(C)/C=C\CC=[N+]([O-])[O-]

Start (Å)
C -0.45 -0.30 -0.08
C -0.93 0.15 1.08
C 0.13 0.87 1.89
C 1.23 1.11 0.84
C 1.01 0.05 -0.25
C -0.36 2.15 2.55
H -0.99 -0.88 -0.82
H -1.93 -0.01 1.45
H 0.50 0.20 2.67
H 2.23 1.09 1.27
H 1.07 2.10 0.41
H 1.61 -0.85 -0.10
H 1.23 0.38 -1.27
H -0.73 2.85 1.80
H 0.45 2.65 3.10
H -1.17 1.96 3.26
C -1.15 -2.41 -3.13
N 0.02 -1.82 -2.93
O 0.92 -2.39 -2.22
O 0.26 -0.66 -3.42
H -1.86 -1.90 -3.75
H -1.29 -3.39 -2.70

Saddle point (Å), 67 kcal/mol above the start
C -0.92 -0.51 -0.26
C -1.31 -0.05 0.94
C -0.36 0.72 1.81
C 0.84 1.07 0.97
C 0.46 -0.39 -0.82
C -1.07 1.92 2.45
H -1.65 -1.04 -0.85
H -2.33 -0.23 1.27
H -0.05 0.05 2.63
H 1.82 0.90 1.41
H 0.76 2.03 0.46
H 1.27 -0.93 -0.36
H 0.74 0.47 -1.41
H -1.37 2.62 1.67
H -0.40 2.44 3.13
H -1.97 1.63 3.00
C 0.26 -1.55 -2.30
N 1.48 -1.56 -2.97
O 2.37 -2.35 -2.58
O 1.70 -0.65 -3.81
H -0.52 -1.10 -2.89
H 0.04 -2.52 -1.86

Product (Å), 0 kcal/mol from the start
C -1.32 0.22 -1.02
C -1.45 0.22 0.31
C -0.43 0.16 1.41
C 0.99 0.60 1.03
C -0.07 0.13 -1.86
C -0.92 0.98 2.60
H -2.25 0.24 -1.58
H -2.48 0.24 0.68
H -0.37 -0.89 1.74
H 1.63 0.55 1.91
H 0.98 1.62 0.67
H 0.68 0.87 -1.55
H -0.31 0.40 -2.89
H -0.96 2.04 2.34
H -0.25 0.87 3.46
H -1.92 0.67 2.92
C 0.53 -1.24 -1.79
N 1.70 -1.47 -2.39
O 2.24 -2.62 -2.34
O 2.28 -0.50 -3.01
H 0.08 -2.07 -1.28
H 1.41 -0.04 0.26

Changing bonds at start, saddle and product (Å; atoms numbered as listed): C4–C5 1.54, 2.34, 3.11; C17–H22 1.07, 1.08, 2.54; C4–H22 6.25, 4.63, 1.09; C5–C17 4.36, 1.89, 1.49